Computed reactant, transition state and product (electronic energies, gas phase; from a machine-learned potential, ±3 kJ/mol)

C#C/N=C\C/N=C/NP → PN[C@H]1C=C=N[C@@H]2CN21

Reactant (Å):
C 2.642 -2.246 0.056
C 2.360 -1.273 0.716
N 2.180 -0.155 1.445
C 0.994 0.244 1.723
C -0.287 -0.412 1.298
N -0.900 0.427 0.280
C -0.889 -0.050 -0.899
N -1.400 0.639 -1.968
P -2.072 2.216 -1.926
H 2.896 -3.103 -0.515
H 0.918 1.170 2.282
H -0.078 -1.428 0.948
H -0.958 -0.466 2.156
H -0.478 -1.032 -1.146
H -1.324 0.192 -2.863
H -1.083 2.853 -1.146
H -2.933 2.050 -0.820

Transition state (Å), 168 kJ/mol above it:
C 1.425 -1.400 -0.742
C 1.760 -0.554 0.124
N 1.604 0.467 0.878
C 0.358 0.429 1.477
C -0.458 -0.801 1.674
N -0.840 -0.020 0.509
C -0.600 -0.497 -0.727
N -0.658 0.406 -1.760
P -0.659 2.121 -1.673
H 1.553 -2.413 -1.058
H 0.084 1.308 2.040
H 0.028 -1.753 1.485
H -1.191 -0.793 2.468
H -0.904 -1.511 -0.945
H -0.481 0.016 -2.668
H 0.312 2.332 -0.674
H -1.744 2.289 -0.784

Product (Å), at +91 kJ/mol:
C 0.777 -1.441 -0.777
C 1.830 -0.897 -0.194
N 2.111 0.098 0.498
C 0.972 0.410 1.363
C 0.031 -0.626 1.854
N -0.337 0.211 0.717
C -0.352 -0.404 -0.633
N -0.323 0.606 -1.652
P -1.498 1.825 -1.822
H 0.609 -2.474 -1.018
H 1.111 1.336 1.896
H 0.309 -1.655 1.656
H -0.528 -0.445 2.760
H -1.295 -0.949 -0.689
H 0.610 0.891 -1.901
H -1.805 2.150 -0.478
H -2.631 0.990 -1.954

Changing bonds at start, saddle and product (Å; atoms numbered as listed): C1–C7 4.27, 2.22, 1.54; C4–N6 2.39, 1.60, 1.47